Lowest calculated barriers found (electronic energies, gas phase; relative to separate molecules; products apart, ions in contact; from a machine-learned potential)

reaction, barrier, reaction energy (kcal/mol)
CCC(=S)PC(F)=C=S>>CC/C(S)=P\C(F)=C=S,32.2 ± 0.6,0.1 ± 0.6
CCC(=S)PC(F)=C=S>>CCC(=S)/P=C(\F)C=S,35.5 ± 0.6,-10.1 ± 0.6
CCC(=S)PC(F)=C=S>>CCC1SP1C(F)=C=S,42.2 ± 2.1,-18.0 ± 0.6
CCC(=S)PC(F)=C=S>>CCC(=S)P=C=C=S.F,58.3 ± 0.7,2.0 ± 2.1
CCC(=S)PC(F)=C=S>>CCC(=S)P1C(F)=C1S,58.7 ± 0.6,6.8 ± 0.6
C=C1COC=N1.O=C=C1C=[NH+][N-]1>>O=C(CC1=[N+]=COC1)C1=CN[N-]1,2.5 ± 0.8,-6.8 ± 2.2
NC(S)=C=CCN1OS1.N[C@H](O)[C@@H]1CO1>>N[C@](S)(/C=C\CN1OS1)N[C@H](O)[C@@H]1CO1,49.5 ± 1.1,-23.7 ± 1.1
C=C(S)/C(S)=C(\C)C#CBr>>C=C(S)C(=S)C(C)=C=CBr,29.0 ± 0.7,-9.0 ± 0.7
C=C(S)/C(S)=C(\C)C#CBr>>C=C(C#CBr)/C(S)=C(\C)S,37.1 ± 0.7,1.3 ± 0.7
C=C(S)/C(S)=C(\C)C#CBr>>C/C(S)=C1\SC1(C)C#CBr,38.3 ± 0.7,5.9 ± 0.7
C=C(S)/C(S)=C(\C)C#CBr>>C/C(=C\[C]Br)C1=C(S)CS1,57.5 ± 2.1,27.5 ± 2.1
C=C(S)/C(S)=C(\C)C#CBr>>CC(=S)/C(S)=C(\C)C#CBr,57.5 ± 0.7,-2.6 ± 0.7
CC[C@]1(Br)N=C[C@H]1F>>CC/C(Br)=N/C=C/F,34.6 ± 0.6,-13.2 ± 0.6
CC[C@]1(Br)N=C[C@H]1F>>C#N.CC/C(Br)=C/F,50.4 ± 2.1,1.0 ± 0.6
CC[C@]1(Br)N=C[C@H]1F>>Br.C/C=C1/N=CC1F,59.1 ± 2.1,20.6 ± 0.6
CC[C@]1(Br)N=C[C@H]1F>>C=C.FC1CN=C1Br,63.4 ± 0.6,27.1 ± 0.6
CC[C@]1(Br)N=C[C@H]1F>>[C-]#[N+]C(Br)(CC)CF,75.4 ± 0.6,-5.3 ± 0.6
COP1=[O+]OC(=O)C=1[S-].C[C@H]1N[C@@H]1OO>>COP1OOC(=O)C1[S+]=O.C[C@H]1N[C@@H]1[O-],32.4 ± 1.1,-24.4 ± 2.3